Calculated barriers (gas phase, no zero-point energy; closed-shell steps only)

C[C@@H]1[C@@H](N)C(=O)CC1(C)C

| product | barrier (kcal/mol) | kind |
|---|---|---|
| CC(=O)C(N)C(C)=C(C)C | 91.1 ± 2.1 |  |
| CCC(C)(C)CC(=O)C=N | 105.9 ± 0.7 |  |

---

CC1(C)CC[C@@H](N)[C@@H]1Br

| product | barrier (kcal/mol) | kind |
|---|---|---|
| Br.CC1(C)C=C(N)CC1 | 53.6 ± 0.8 | loss of hydrogen bromide |
| CC1(C)CCC([NH3+])[C-]1Br | 65.2 ± 0.7 | [1,3] hydrogen shift |
| CC1(C)CCC=C1Br.N | 65.2 ± 0.7 | loss of ammonia |
| CCC(C)(C)C(Br)C=N | 98.8 ± 0.6 |  |

---

C=CC[C@@H]1O[C@H]1c1ccc(Cl)cc1

| product | barrier (kcal/mol) | kind |
|---|---|---|
| C=CCC(=O)Cc1ccc(Cl)cc1 | 58.0 ± 2.2 |  |
| C=C/C=C\C(O)c1ccc(Cl)cc1 | 64.5 ± 0.9 |  |
| C=CCC(=O)/C=C1/C=CC(Cl)=CC1 | 68.3 ± 0.9 |  |